Easiest calculated reactions found for C=C=CCC#N, by partner (gas phase, electronic energies; relative to the pair in contact; products in contact; closed-shell steps only; from a machine-learned potential, ±0.6 kcal/mol)

| partner | products | barrier (kcal/mol) | reaction energy (kcal/mol) |
|---|---|---|---|
| acetaldehyde enolate | C=CO.C=[C-]/C=C/C#N | 5.7 | 1.8 |
| methaniminium | C#CC(C[NH3+])CC#N | 13.3 | -27.6 |
| cyanide | C#N.C=[C-]/C=C\C#N | 13.4 | 8.8 |
| bromide | C=CC(=C)Br.[C-]#N | 44.4 | 24.8 |
| acetylium | N#CC/C=C/CCC#[O+] | 55.9 | -16.4 |
| chloride | C#CCCl.[CH2-]C#N | 65.0 | 56.7 |